Computed reactions and their energies (electronic energies, gas phase; products apart, ions in contact; from a machine-learned potential)

Start: CC(CO)OCl
- CC=O.OCCl: energy change -116 ± 2 kJ/mol
- C=O.CC=O.Cl: energy change -55 ± 2 kJ/mol
- C=[OH+].CC=O.[Cl-]: energy change 192 ± 9 kJ/mol
- CC(=O)CO.Cl: energy change -165 ± 2 kJ/mol
- CC(Cl)OCO: energy change -171 ± 2 kJ/mol
Start: NCC(CN)[SiH2]PO
- C=CCN.N[SiH2]PO: energy change 10 ± 2 kJ/mol
- C=C(CN)[SiH2]PO.N: energy change 38 ± 2 kJ/mol
- NCC(CN)[SiH]=P.O: energy change 114 ± 2 kJ/mol
- C=N.NCC[SiH2]PO: energy change 95 ± 2 kJ/mol
Start: CCC1N=C1CC=O
- CC/C=N\[C]CC=O: energy change 51 ± 2 kJ/mol
- CCC1N=C1/C=C\O: energy change -12 ± 2 kJ/mol
- C=CC.N#CCC=O: energy change -50 ± 2 kJ/mol
- CCCN=C=CC=O: energy change -63 ± 2 kJ/mol
- CC[C@H]1C(=N)[C@H]1C=O: energy change -9 ± 2 kJ/mol